Lowest calculated barriers found (gas phase, electronic energies; reactants and products apart; closed-shell steps only)

Reactant: C/C(N)=C(\C)C#CS
Product: CC(=N)C(C)=C=CS
Barrier: 172 ± 2 kJ/mol
Reaction energy: -4 ± 2 kJ/mol


Reactant: C/C(BO)=N\N(C)CF
Product: CC#N.CN(BO)CF
Barrier: 151 ± 3 kJ/mol
Reaction energy: -177 ± 3 kJ/mol

Reactant: C/C(BO)=N\N(C)CF
Product: C=[N+](CF)N/C(C)=[BH-]/O
Barrier: 274 ± 3 kJ/mol
Reaction energy: 210 ± 9 kJ/mol

Reactant: C/C(BO)=N\N(C)CF
Product: C/C(=B/O)NN(C)CF
Barrier: 315 ± 3 kJ/mol
Reaction energy: 164 ± 3 kJ/mol

Reactant: C/C(BO)=N\N(C)CF
Product: CC(=BO)NN(C)CF
Barrier: 325 ± 3 kJ/mol
Reaction energy: 187 ± 3 kJ/mol


Reactant: CC(S)=C(O)O.CC1=C(N)S1
Product: C[C@@H]1S[C@@]1(N)[C@@](C)(S)C(=O)O
Barrier: 37 ± 3 kJ/mol
Reaction energy: -292 ± 3 kJ/mol


Reactant: CN/C(C)=N/[C@@H](N)C[C@H](C)O
Product: CC(O)CC=N.CNC(C)=N
Barrier: 257 ± 3 kJ/mol
Reaction energy: 83 ± 3 kJ/mol

Reactant: CN/C(C)=N/[C@@H](N)C[C@H](C)O
Product: C=C(/N=C\N)NC.CC(C)O
Barrier: 349 ± 3 kJ/mol
Reaction energy: 111 ± 3 kJ/mol

Reactant: CN/C(C)=N/[C@@H](N)C[C@H](C)O
Product: CC=O.CN/C(C)=N/C(C)N
Barrier: 392 ± 3 kJ/mol
Reaction energy: 77 ± 3 kJ/mol

Reactant: CN/C(C)=N/[C@@H](N)C[C@H](C)O
Product: C.CN/C(C)=N/C(N)CC=O
Barrier: 399 ± 3 kJ/mol
Reaction energy: 67 ± 3 kJ/mol

Reactant: CN/C(C)=N/[C@@H](N)C[C@H](C)O
Product: C.CN=C=N[C@@H](N)C[C@H](C)O
Barrier: 409 ± 3 kJ/mol
Reaction energy: 102 ± 3 kJ/mol


Reactant: C/C=N/OCBr.C1OP1
Product: CCN(OCBr)P1CO1
Barrier: 129 ± 3 kJ/mol
Reaction energy: -86 ± 3 kJ/mol

Reactant: C/C=N/OCBr.C1OP1
Product: CC(NOCBr)P1CO1
Barrier: 130 ± 3 kJ/mol
Reaction energy: -58 ± 3 kJ/mol


Reactant: CC(SCN)C(=O)CF
Product: C/C=C(\O)CF.NC=S
Barrier: 184 ± 3 kJ/mol
Reaction energy: 51 ± 3 kJ/mol

Reactant: CC(SCN)C(=O)CF
Product: CC1SCNC1=O.CF
Barrier: 306 ± 3 kJ/mol
Reaction energy: -30 ± 3 kJ/mol

Reactant: CC(SCN)C(=O)CF
Product: CC(SCN)/C(O)=C\F
Barrier: 308 ± 3 kJ/mol
Reaction energy: 62 ± 3 kJ/mol

Reactant: CC(SCN)C(=O)CF
Product: C=CSCN.O=CCF
Barrier: 364 ± 3 kJ/mol
Reaction energy: 126 ± 3 kJ/mol

Reactant: CC(SCN)C(=O)CF
Product: CCSCN.O=C=CF
Barrier: 388 ± 3 kJ/mol
Reaction energy: 178 ± 3 kJ/mol